Computed reactions, easiest found (gas phase, no zero-point energy; products apart; from a machine-learned potential, ±0.4 kcal/mol)

From NN1PC1F
- N=NC(F)P: reaction energy -3.6 kcal/mol   Ea = 34.4 kcal/mol
- [NH3+]N1[P-]C1F: reaction energy 30.8 kcal/mol   Ea = 39.6 kcal/mol  ([1,3] hydrogen shift)
- N/N=C/PF: reaction energy -31.9 kcal/mol   Ea = 42.5 kcal/mol
- F.[NH-]N1C=[PH+]1: reaction energy 33.6 kcal/mol   Ea = 45.5 kcal/mol  (loss of hydrogen fluoride)
- NNC(F)=P: reaction energy -7.3 kcal/mol   Ea = 53.6 kcal/mol
From CC1=CC(F)N1C
- C/N=C(C)/C=C/F: reaction energy -12.0 kcal/mol   Ea = 25.4 kcal/mol  (ring opening)
- CC1=[N+](C)[C-](F)C1: reaction energy 31.1 kcal/mol   Ea = 63.4 kcal/mol  ([1,2] hydrogen shift)
- C=C1[CH-]C(F)[NH+]1C: reaction energy 38.4 kcal/mol   Ea = 75.7 kcal/mol  ([1,3] hydrogen shift)
- CC#C/C=N/C.F: reaction energy 12.0 kcal/mol   Ea = 82.6 kcal/mol  (loss of hydrogen fluoride)